Loss of hydrogen fluoride, calculated (gas phase, no zero-point energy; products apart; closed-shell steps only; from a machine-learned potential, ±0.6 kcal/mol)

(barrier, reaction energy; kcal/mol)
- OCSC(F)C(F)=S → F.FC1SCOC1=S: 47.0, -4.2
- CCC1(F)OCO1 → CCC1=[O+][CH-]O1.F: 55.5, +60.2
- O=CC1=CC1F → F.O=C=C1C=C1: 59.2, +32.0
- CC#CC(C)(F)/C(C)=C/O → C=C=C=C(C)/C(C)=C/O.F: 59.4, +16.2
- CSCC(F)F → CS/C=C/F.F: 68.6, +22.1
- NCSCC(F)F → F.NCS/C=C/F: 71.1, +20.6
- C/C(F)=C(\N)Cl → C=C=C(N)Cl.F: 79.3, +29.4
- O=C=C1SC[C@@H]2C[C@]12F → F.O=C=C1SCC2=C1C2: 82.1, +52.0
- O=C=C1SC[C@@H]2C[C@]12F → F.O=C=C1SCC2C=C12: 86.6, +48.9
- C=CCC1=CC1C(F)(F)F → C=CCC1=CC1=C(F)F.F: 87.1, +41.9